Calculated reactions, lowest barriers found (gas phase, no zero-point energy; products apart; from a machine-learned potential, ±0.5 kcal/mol)

reaction, barrier, reaction energy (kcal/mol)
CCC(O)C(N)=S>>CCC(O)C(=N)S  40.3  +11.0
CCC(O)C(N)=S>>CC[C@@H]1O[C@]1(N)S  51.0  +28.1
CCC(O)C(N)=S>>CC/C(O)=C(/N)S  61.1  +12.7
CCC(O)C(N)=S>>C=C.N/C(S)=C/O  61.2  +45.4
CCC(O)C(N)=S>>C/C=C\C(N)=S.O  74.7  +15.7
CCC(O)C(N)=S>>CCC(=O)C(N)=S.[H][H]  87.5  +21.7
CCC(O)C(N)=S>>CC.NC(=S)C=O  87.8  +15.0
CCC(O)C(N)=S>>CCCO.N=C=S  90.3  +21.3